Easiest reactions found, calculated (electronic energies, gas phase; relative to separate molecules; products apart, ions in contact; closed-shell steps only)

Reactant: CC(C)C(=N)OCC(N)F
Product: CC(C)C(=N)OCC=N.F
Reaction energy: +18.1 ± 0.7 kcal/mol
Barrier: 44.1 ± 0.7 kcal/mol

Reactant: CC(C)C(=N)OCC(N)F
Product: CC(C)C(=N)O/C=C\N.F
Reaction energy: +16.8 ± 0.7 kcal/mol
Barrier: 48.9 ± 0.7 kcal/mol

Reactant: CC(C)C(=N)OCC(N)F
Product: CC(C)C(=N)NC(F)CO
Reaction energy: +1.2 ± 0.7 kcal/mol
Barrier: 55.0 ± 0.7 kcal/mol

Reactant: CC(C)C(=N)OCC(N)F
Product: C=C(N)F.CC(C)C(N)=O
Reaction energy: +3.3 ± 0.7 kcal/mol
Barrier: 62.3 ± 0.7 kcal/mol

Reactant: CC(C)C(=N)OCC(N)F
Product: COC(=N)C(C)C.N=CF
Reaction energy: +21.6 ± 0.7 kcal/mol
Barrier: 93.7 ± 0.7 kcal/mol

Reactant: CC(C)C(=N)OCC(N)F
Product: CCC.N#COCC(N)F
Reaction energy: +29.7 ± 0.7 kcal/mol
Barrier: 107.4 ± 0.7 kcal/mol

Reactant: CCOC(C)(C)C=O
Product: CC(C)=CO.CC=O
Reaction energy: +13.0 ± 0.3 kcal/mol
Barrier: 55.5 ± 0.3 kcal/mol

Reactant: CCOC(C)(C)C=O
Product: C=COC(C)(C)CO
Reaction energy: +8.8 ± 0.3 kcal/mol
Barrier: 62.5 ± 0.3 kcal/mol

Reactant: CCOC(C)(C)C=O
Product: C=C(C)C=O.CCO
Reaction energy: +14.2 ± 0.3 kcal/mol
Barrier: 68.8 ± 0.3 kcal/mol

Reactant: CCOC(C)(C)C=O
Product: C.CCOC(C)=C=O
Reaction energy: +30.9 ± 0.3 kcal/mol
Barrier: 86.3 ± 0.4 kcal/mol

Reactant: CCOC(C)(C)C=O
Product: CC(C)OCCC=O
Reaction energy: +2.6 ± 0.3 kcal/mol
Barrier: 93.8 ± 0.3 kcal/mol

Reactant: CC(C)=C=C(N)C(O)Br
Product: Br.CC(C)=C=C(N)C=O
Reaction energy: +9.1 ± 0.6 kcal/mol
Barrier: 23.7 ± 0.7 kcal/mol

Reactant: CC(C)=C=C(N)C(O)Br
Product: CC(C)C#CN.O=CBr
Reaction energy: +21.9 ± 0.6 kcal/mol
Barrier: 46.1 ± 0.6 kcal/mol

Reactant: CC(C)=C=C(N)C(O)Br
Product: CC(C)=CC(=N)C(O)Br
Reaction energy: -17.3 ± 0.6 kcal/mol
Barrier: 58.6 ± 0.6 kcal/mol

Reactant: C=NC(Br)OCC
Product: C/N=C\Br.CC=O
Reaction energy: +5.0 ± 0.5 kcal/mol
Barrier: 45.1 ± 0.5 kcal/mol

Reactant: C=NC(Br)OCC
Product: C/N=C/Br.CC=O
Reaction energy: +8.4 ± 0.5 kcal/mol
Barrier: 50.4 ± 0.5 kcal/mol

Reactant: C=NC(Br)OCC
Product: C=NC=O.CCBr
Reaction energy: +4.0 ± 0.5 kcal/mol
Barrier: 59.8 ± 0.5 kcal/mol

Reactant: C=NC(Br)OCC
Product: CC[O+]1C=NC1.[Br-]
Reaction energy: +58.2 ± 0.5 kcal/mol
Barrier: 60.5 ± 0.5 kcal/mol

Reactant: C=NC(Br)OCC
Product: C=C.C=NC(O)Br
Reaction energy: +19.4 ± 0.5 kcal/mol
Barrier: 67.5 ± 0.5 kcal/mol

Reactant: C=NC(Br)OCC
Product: C[C@@H]1CN[C@H](Br)O1
Reaction energy: -20.3 ± 0.5 kcal/mol
Barrier: 87.8 ± 0.5 kcal/mol

Reactant: C=NC(=S)C(F)=C=N
Product: C=NC1=C(F)C(=N)S1
Reaction energy: -8.6 ± 0.6 kcal/mol
Barrier: 10.8 ± 0.6 kcal/mol

Reactant: C=NC(=S)C(F)=C=N
Product: C=N/C(S)=C(\F)C#N
Reaction energy: -16.9 ± 0.6 kcal/mol
Barrier: 22.7 ± 0.6 kcal/mol

Reactant: C=NC(=S)C(F)=C=N
Product: C=[NH+]/C([S-])=C(/F)C#N
Reaction energy: -8.6 ± 0.6 kcal/mol
Barrier: 31.4 ± 0.6 kcal/mol

Reactant: C=NC(=S)C(F)=C=N
Product: FC1=C=[NH+]CN=C1[S-]
Reaction energy: +35.4 ± 2.1 kcal/mol
Barrier: 39.0 ± 0.6 kcal/mol

Reactant: C=NC(=S)C(F)=C=N
Product: CN1C(=S)C1(F)C#N
Reaction energy: -5.6 ± 0.6 kcal/mol
Barrier: 47.5 ± 0.6 kcal/mol

Reactant: CN(OC#N)S/C=C/O
Product: C=NOC#N.OCC=S
Reaction energy: +10.0 ± 0.6 kcal/mol
Barrier: 42.4 ± 0.6 kcal/mol

Reactant: C=C(S)N=N.O[C@@H]1NC[C@@H]1F
Product: N/N=C(/S)CN1C[C@H](F)[C@@H]1O
Reaction energy: -25.9 ± 0.8 kcal/mol
Barrier: 33.4 ± 0.8 kcal/mol

Reactant: C=C(S)N=N.O[C@@H]1NC[C@@H]1F
Product: C=C(S)[N-][NH2+][C@]1(F)CN[C@H]1O
Reaction energy: +10.7 ± 0.8 kcal/mol
Barrier: 50.2 ± 2.1 kcal/mol

Reactant: S=C(OCS)C1=C(Cl)OCC1
Product: C=S.O=C(S)C1=C(Cl)OCC1
Reaction energy: +18.2 ± 0.8 kcal/mol
Barrier: 29.0 ± 0.8 kcal/mol

Reactant: S=C(OCS)C1=C(Cl)OCC1
Product: C=S.OC(=S)C1=C(Cl)OCC1
Reaction energy: +17.6 ± 0.8 kcal/mol
Barrier: 51.9 ± 0.8 kcal/mol

Reactant: S=C(OCS)C1=C(Cl)OCC1
Product: ClC1OCC/C1=C1/OCSS1
Reaction energy: -3.7 ± 0.8 kcal/mol
Barrier: 60.0 ± 2.1 kcal/mol

Reactant: S=C(OCS)C1=C(Cl)OCC1
Product: O=CS.S=C=C1CCOC1Cl
Reaction energy: +20.5 ± 0.8 kcal/mol
Barrier: 70.5 ± 0.8 kcal/mol

Reactant: S=C(OCS)C1=C(Cl)OCC1
Product: ClC1=C(C2OCSS2)CCO1
Reaction energy: +1.2 ± 0.8 kcal/mol
Barrier: 71.0 ± 2.2 kcal/mol